Lowest calculated barriers found (gas phase, electronic energies; products apart, ions in contact; closed-shell steps only)

CCC(Cl)(CC)/N=N\C
- CCC1=N[NH+](C)CC1.[Cl-]: ΔE -8.2 ± 0.6 kcal/mol, barrier 55.7 ± 0.6 kcal/mol
- C=C.CC/C(Cl)=N/NC: ΔE +9.1 ± 0.6 kcal/mol, barrier 56.0 ± 0.6 kcal/mol

CN1NC(=O)C1N=S
- C=NNC(=O)/C=N/S: ΔE -32.8 ± 2.1 kcal/mol, barrier 31.5 ± 2.1 kcal/mol
- CN(/C=N\S)N=C=O: ΔE -22.3 ± 2.1 kcal/mol, barrier 32.0 ± 2.1 kcal/mol
- CN1NC(=O)C=NS1: ΔE -35.6 ± 2.1 kcal/mol, barrier 32.5 ± 2.1 kcal/mol
- C/N=C\N=S.N=C=O: ΔE -22.0 ± 2.1 kcal/mol, barrier 40.1 ± 2.1 kcal/mol
- CN1NC(=O)/C1=N\S: ΔE -21.6 ± 2.1 kcal/mol, barrier 41.3 ± 2.1 kcal/mol

C=C(P)/C(=N\O)C1CO1
- C/C(P)=C(\N=O)C1CO1: ΔE +12.7 ± 0.7 kcal/mol, barrier 34.0 ± 0.6 kcal/mol
- C=C(P)/C(=[NH+]\[O-])C1CO1: ΔE +6.3 ± 0.6 kcal/mol, barrier 57.6 ± 0.6 kcal/mol
- C=C(P)/C(=N\O)C(C)=O: ΔE -29.0 ± 0.6 kcal/mol, barrier 63.4 ± 2.1 kcal/mol
- C=C=C(N=O)C1CO1.P: ΔE +52.4 ± 0.6 kcal/mol, barrier 76.0 ± 0.6 kcal/mol